Calculated relative energies of isomers, eV (gas phase, no zero-point energy; best shapes found; from a machine-learned potential, ±0.03 eV)

CC(C)C(C#N)C(N)=O  0.00
CC(C)/C(C#N)=C(\N)O  0.68
CC(C)C(=C=N)C(N)=O  0.99
CC(C)/C(C#N)=C(/[NH3+])[O-]  1.43
CC(C)C(=C=N)C(=N)O  1.53